Easiest reactions found, calculated (gas phase, no zero-point energy; reactants and products apart; closed-shell steps only; machine-learned potential)

# O=C(CO)NO.SC1=C(Cl)OC1

| product | barrier (eV) | reaction energy (eV) | kind |
|---|---|---|---|
| O=C(CO)NO[C@@]1(Cl)OC[C@@H]1S | 1.94 ± 0.04 | -1.13 ± 0.04 | addition |

# CCC1OCS1

| product | barrier (eV) | reaction energy (eV) | kind |
|---|---|---|---|
| C=S.CCC=O | 1.49 ± 0.02 | 0.40 ± 0.02 | retro-[2+2] cycloaddition |
| C=O.CCC=S | 1.76 ± 0.02 | 0.50 ± 0.02 | retro-[2+2] cycloaddition |

# C/C=C1\ON1C.CC1=CNCO1

| product | barrier (eV) | reaction energy (eV) | kind |
|---|---|---|---|
| CC[C@@]1([C@@]2(C)C=NCO2)ON1C | 1.55 ± 0.04 | -1.72 ± 0.04 | addition |

# C[C@@]1(Br)[C@H]2[C@H](F)N21

| product | barrier (eV) | reaction energy (eV) | kind |
|---|---|---|---|
| C/C(Br)=N/C=C/F | 1.36 ± 0.02 | -1.48 ± 0.02 |  |
| C/C(Br)=C\N=C/F | 1.43 ± 0.02 | -1.55 ± 0.02 |  |
| CC1=N[C@@H](F)[C@H]1Br | 1.61 ± 0.03 | -1.21 ± 0.02 |  |
| C[C@]1(Br)N=C[C@H]1F | 2.50 ± 0.03 | -0.89 ± 0.02 |  |

# CN(O)C1(C)N=C1F

| product | barrier (eV) | reaction energy (eV) | kind |
|---|---|---|---|
| C/C(C#N)=[N+](\C)[O-].F | 0.19 ± 0.03 | -1.21 ± 0.03 | loss of hydrogen fluoride |
| C=NO.CC1=NC1F | 1.98 ± 0.02 | 0.21 ± 0.02 |  |
| C=NO.CC1=C(F)N1 | 2.83 ± 0.03 | 2.13 ± 0.02 |  |

# C=C1CC1F.O=CC1COC1

| product | barrier (eV) | reaction energy (eV) | kind |
|---|---|---|---|
| O[C@@H](CC1=C[C@H]1F)C1COC1 | 1.39 ± 0.03 | -0.73 ± 0.03 | addition |
| O[C@@H](CC1=C[C@@H]1F)C1COC1 | 1.46 ± 0.03 | -0.71 ± 0.03 | addition |
| C[C@@]1(OC=C2COC2)C[C@@H]1F | 1.72 ± 0.03 | -0.76 ± 0.03 | addition |
| OC(CC1=C(F)C1)C1COC1 | 1.90 ± 0.03 | -0.12 ± 0.03 | addition |

# C=NC1=C(C)C(=O)C(C)C1

| product | barrier (eV) | reaction energy (eV) | kind |
|---|---|---|---|
| C=C1C(=O)C(C)C/C1=N/C | 1.67 ± 0.03 | 0.35 ± 0.03 | [1,5] hydrogen shift |
| C/N=C1\[C@@H]2[C@@H](C)C(=O)[C@]12C | 2.95 ± 0.03 | 1.88 ± 0.03 |  |
| C[C@@H]1CC2=NCC[C@H]2C1=O | 3.33 ± 0.03 | -0.28 ± 0.03 |  |
| C=NC1=C(C)C(O)=C(C)C1 | 3.40 ± 0.03 | 0.57 ± 0.03 | [1,3] hydrogen shift |
| C/N=C1/C[C@@H]2C[C@@]1(C)C2=O | 4.04 ± 0.09 | 1.02 ± 0.03 |  |

# C=CC(C)CON

| product | barrier (eV) | reaction energy (eV) | kind |
|---|---|---|---|
| C[C@@H]1CON[C@H]1C | 2.47 ± 0.09 | -0.73 ± 0.02 |  |
| C=CC(=C)C.NO | 2.87 ± 0.02 | 0.44 ± 0.02 |  |